[1,3] shift of a group: 14 computed examples (gas phase, no zero-point energy; closed-shell steps only)

(barrier, reaction energy; kcal/mol)
CSC(C)(F)NB(C)C → CS[B-](C)(C)/[NH+]=C(/C)F: 31.8 ± 0.6, +15.3 ± 0.6
CC(C)(O)C(N=S)PF → CC(C)(O)/C=N/SPF: 32.3 ± 2.1, -32.3 ± 2.1
CON(C)/C(CCl)=C(/C)O → C/N=C(\CCl)C(C)(O)OC: 47.9 ± 2.1, -31.7 ± 0.7
ClC1=CCSS1 → S=C(Cl)C1CS1: 50.7 ± 2.0, +10.4 ± 0.4
C=C=C(Cl)C1(C)CO1 → C=C1OCC(C)=C1Cl: 50.8 ± 0.6, -43.1 ± 0.6
C=CC1(OC)CO1 → COC1=CCCO1: 52.3 ± 0.3, -23.1 ± 0.3
C=NC1C=COC1 → C=N[C@H]1C[C@H]1C=O: 58.1 ± 0.5, +3.8 ± 0.5
CCC1=COCC1C(=O)Cl → CC[C@]1(C=O)C[C@H]1C(=O)Cl: 59.2 ± 2.1, +6.5 ± 0.7
C/C=C(/CCCl)[C@H]1C[C@@]1(C)O → C[C@@H]1C[C@@](C)(O)C=C1CCCl: 61.7 ± 2.1, -26.7 ± 0.8
O=C=N[C@]12CC[C@H]1O2 → O=C1CCC2OC2=N1: 62.8 ± 0.6, +8.1 ± 0.6
CC1=C(SC#N)CCC1 → CC1=C(N=C=S)CCC1: 64.3 ± 2.1, -6.9 ± 0.6
C=N[C@]1(Br)OC[C@H](C)O1 → CC1COCN=C(Br)O1: 64.8 ± 0.6, +1.9 ± 0.6
C=COC(C)OCCN → CC(CC=O)OCCN: 65.6 ± 0.6, -12.2 ± 0.6
C/C(=C(/F)Br)C(C)F → C/C=C(/C)C(F)(F)Br: 66.3 ± 0.6, -5.8 ± 0.6